Calculated reaction energies (gas phase, no zero-point energy; relative to the pair in contact; products in contact; ±3 kJ/mol)

From O=[N+]([O-])/C=C/c1ccccc1.[BH4-]

| product | reaction energy (kJ/mol) | kind |
|---|---|---|
| B.[O-][N+]([O-])=CCc1ccccc1 | 32 | hydrogen transfer between molecules |

* * *

From O=[N+]([O-])/C=C\C1CC1.[BH4-]

| product | reaction energy (kJ/mol) | kind |
|---|---|---|
| B.[O-][N+]([O-])=CCC1CC1 | 42 | hydrogen transfer between molecules |
| B.CC/C=C/C=[N+]([O-])[O-] | -19 |  |